Calculated barriers (gas phase, no zero-point energy; closed-shell steps only; machine-learned potential)

reactant: CC(=N)[Si:1](C(C)(C)F)([CH3:2])[OH:3]
product: CC(=N)[Si:1](C(C)(C)F)=[O:3].[CH4:2]
bonds: broken Si1–C2, O3–H4; formed C2–H4
barrier: 302 ± 3 kJ/mol

reactant: CC(C)(F)[Si](C)(O)[C:2]([CH3:1])=[NH:3]
product: CC(C)(F)[Si](C)(O)[C:2]#[N:3].[CH4:1]
bonds: broken C1–C2, N3–H4; formed C1–H4
barrier: 408 ± 3 kJ/mol

reactant: C/C(=C/[CH:3]([NH2:4])[Cl:5])[CH:1]=[O:2]
product: C/C(=C/[CH:3]=[NH:4])[CH:1]([OH:2])[Cl:5]
bonds: broken C3–Cl5, N4–H6; formed C1–Cl5, O2–H6
barrier: 80 ± 3 kJ/mol

reactant: C/C(C=O)=C/[CH:1]([NH2:2])[Cl:3]
product: C/C(C=O)=C/[CH:1]=[NH:2].[ClH:3]
bonds: broken C1–Cl3, N2–H4; formed Cl3–H4
barrier: 86 ± 2 kJ/mol

reactant: C/C(=C/C(Cl)[NH2:3])[CH:1]=[O:2]
product: CC1=C[C@@H](Cl)[NH:3][C@@H:1]1[OH:2]
bonds: broken N3–H4; formed C1–N3, O2–H4
barrier: 144 ± 2 kJ/mol

reactant: C/C(C=[O:1])=C/[CH:2](N)Cl
product: CC(=C/[OH:1])/C=[C:2](/N)Cl
bonds: broken C2–H3; formed O1–H3
barrier: 160 ± 2 kJ/mol

reactant: C/C(=C/[CH:2](N)[Cl:3])[CH:1]=O
product: CC(/C=[CH:2]/N)=[C:1]=O.[ClH:3]
bonds: broken C1–H4, C2–Cl3; formed Cl3–H4
barrier: 168 ± 2 kJ/mol

reactant: CC(C)/[CH:1]=C1/[CH2:2][O:3]1
product: CC(C)[CH:1]1C(=[O:3])[CH2:2]1
bonds: broken C2–O3; formed C1–C2
barrier: 125 ± 9 kJ/mol